Lowest calculated barriers found (gas phase, no zero-point energy; products apart; from a machine-learned potential, ±0.4 kcal/mol)

product, reaction energy, barrier (kcal/mol)

Start: OC(O)SCBr
Br.C=S.O=CO	20.5	27.6
O=CO.SCBr	-0.5	35.9  (loss of formic acid)
O.O=CSCBr	3.0	45.5  (loss of water)